Calculated barriers (gas phase, electronic energies; closed-shell steps only; machine-learned potential)

product, barrier (kcal/mol)

Reactions of C=C1CC(O)C=N1
C=C(C)/N=C\C=O	56.2 ± 0.5
C=C1C=CC=N1.O	64.2 ± 0.5  (loss of water)
CC1=NC=C(O)C1	68.2 ± 0.5  ([1,5] hydrogen shift)
C=C1C[C@@H]2O[C@@H]2N1	71.3 ± 0.5
C=NC(=C)CC=O	91.7 ± 0.5


Reactions of CC[C@@H]1C=C(O)[C@H](C)[C@H]1N
CC[C@@H]1CC(=O)[C@H](C)[C@H]1N	62.9 ± 0.7  ([1,3] hydrogen shift)
C=C.C[C@H]1[C@H](O)C=C[C@@H]1N	70.5 ± 0.7  (loss of ethylene)
CC[C@@H]1[C@@H]2[C@H](O)[C@]2(C)[C@H]1N	82.9 ± 2.1